Easiest reactions found, calculated (electronic energies, gas phase; products apart; machine-learned potential)

product, reaction energy, barrier (kcal/mol)

From C/C(N)=C1\SC1=O
CC(=N)C(=S)C=O	-1.6 ± 0.5	37.3 ± 2.1

---

From C=C=C1C=C(C)COC1=O
C#CC1=C(O)OCC(C)=C1	16.0 ± 0.4	47.1 ± 0.5
C=C=C=CC(=C)C.O=C=O	7.5 ± 0.4	54.6 ± 0.4
C=Cc1cc(C)coc1=O	-24.1 ± 0.4	66.5 ± 0.4
C=C=C(C=O)/C=C(/C)C=O	17.6 ± 0.4	77.4 ± 0.4
C=CC1=CC(=C)COC1=O	-12.9 ± 0.4	85.4 ± 0.4
C#CC1=CC(C)COC1=O	3.6 ± 0.4	85.5 ± 0.4

---

From CC1CN1/C=C\N
C=CC/N=C/CN	-7.7 ± 0.5	43.5 ± 0.5
CCC/N=C/C=N	-17.1 ± 0.5	52.7 ± 0.5
CC(C)/N=C/C=N	-19.8 ± 0.5	53.0 ± 0.5